Lowest calculated barriers found (electronic energies, gas phase; relative to the pair in contact; products in contact; closed-shell steps only; ±0.9 kcal/mol)

From O=S(=O)(O)Cc1ccc(F)cc1.[Cl-]

| product | barrier (kcal/mol) | reaction energy (kcal/mol) | kind |
|---|---|---|---|
| Cl.O=S([O-])(O)=Cc1ccc(F)cc1 | 62 | 46 |  |
| O=S([O-])Cc1ccc(F)cc1.OCl | 87 | 71 | substitution at oxygen |